Calculated relative energies of isomers, eV (gas phase, electronic energies; best shapes found; ±0.02 eV)

isomer,energy
C/N=C(\C=O)C(C)Br,0.00
C=C/C(=N/C)C(O)Br,0.33
C/N=C1/[C@@H](C)O[C@@H]1Br,0.53
CNC1=C(C)OC1Br,0.94

isomer,energy
CCC(C)(O)CC(C)=N,0.00
CC[C@@]1(C)C[C@@](C)(N)O1,0.15
C=C(CC)CC(C)(N)O,0.17

isomer,energy
NC1CC(=S)CCN1,0.00
NC1C=C(S)CCN1,0.17
N/C=C/C(=S)CCN,0.30
NCC1NCCC1=S,0.30
N=C/C=C(/S)CCN,0.59
N=CCC(=S)CCN,0.66

isomer,energy
N#C/C=C/C=C=O,0.00
N#CC1C=CC1=O,0.37
N#C/C=C/C#CO,1.39
N=C=C=CC=C=O,1.68

isomer,energy
OC1CCC(=S)C1,0.00
OC1CC=C(S)C1,0.11
OC1C=C(S)CC1,0.12
CC(=S)CCC=O,0.25
CCC(=S)CC=O,0.34
C=C(S)CCC=O,0.48
S[C@@]12CC[C@@H](C1)O2,0.88

isomer,energy
CC#CC(C)C(=S)C(C)=O,0.00
C=C(O)C(=S)C(C)C#CC,0.24
CC#C/C(C)=C1/SC1(C)O,0.42
CC(=O)C1SC(C)=C=C1C,0.77